Easiest reactions found, calculated (gas phase, electronic energies; products apart; from a machine-learned potential, ±0.02 eV)

reaction, barrier, reaction energy (eV)
C=C(CO)NCN>>C=N.CC(=N)CO  2.03  0.61
C=C(CO)NCN>>C=C(CO)[N-]C[NH3+]  2.30  1.93
C=C(CO)NCN>>C=C(N)CO.C=N  2.51  0.86
C=C(CO)NCN>>C=NC(=C)CO.N  2.57  0.78
C=C(CO)NCN>>C/C(CO)=N/CN  2.94  -0.06
C=C(CO)NCN>>C=C(N)COCN  3.07  0.08